Computed reactions, easiest found (gas phase, electronic energies; relative to separate molecules; products apart, ions in contact; closed-shell steps only; machine-learned potential)

# CO/C([O-])=C/C#N

| product | reaction energy (kcal/mol) | barrier (kcal/mol) |
|---|---|---|
| [CH2-]OC(=O)CC#N | 46.5 ± 0.5 | 49.0 ± 0.5 |
| CO.N#CC#C[O-] | 17.6 ± 0.5 | 50.1 ± 0.5 |
| CC(C#N)C(=O)[O-] | -20.7 ± 0.5 | 67.1 ± 0.5 |
| [CH2-][OH+]C(=O)[CH-]C#N | 72.2 ± 0.5 | 85.4 ± 0.5 |
| CO/C=C(\[O-])C#N | 28.1 ± 0.5 | 94.9 ± 0.5 |

# C=CC(=O)C(=C)SN

| product | reaction energy (kcal/mol) | barrier (kcal/mol) |
|---|---|---|
| C=C/C(O)=C1\CS1=N | 47.7 ± 0.6 | 51.9 ± 2.1 |
| C=C(SN)C1=CCO1 | 25.6 ± 0.6 | 54.4 ± 0.6 |
| C#C.CC(=C=O)SN | 43.0 ± 0.6 | 79.6 ± 0.6 |
| C=C1SNC(C)C1=O | -14.2 ± 0.6 | 80.4 ± 0.6 |
| C=C1SNCCC1=O | -11.9 ± 0.6 | 84.4 ± 0.6 |

# C[C@H]1C[C@@](C)(S)CN1

| product | reaction energy (kcal/mol) | barrier (kcal/mol) |
|---|---|---|
| CNC(C)CC(C)=S | 14.5 ± 0.6 | 68.7 ± 0.6 |
| CC(=S)CNC(C)C | 12.1 ± 0.6 | 76.7 ± 0.6 |

# C=CC(=C=O)OC(CC)OC

| product | reaction energy (kcal/mol) | barrier (kcal/mol) |
|---|---|---|
| CCC(OC)OC1=CCC1=O | -9.5 ± 0.5 | 24.8 ± 0.4 |
| CC=C=C=O.CCC(=O)OC | -7.4 ± 0.5 | 56.2 ± 0.5 |

# COC1([SiH2]C)CS1

| product | reaction energy (kcal/mol) | barrier (kcal/mol) |
|---|---|---|
| C=C(OC)S[SiH2]C | -15.9 ± 0.5 | 47.9 ± 2.1 |
| CO[Si@H](C)[C@@H]1CS1 | -39.3 ± 0.5 | 52.3 ± 0.5 |
| CO/C(CS)=[SiH]/C | 24.6 ± 0.5 | 56.8 ± 0.5 |
| COCC(=S)[SiH2]C | 3.5 ± 0.5 | 65.0 ± 0.5 |

# C#CC(O)([SiH3])CCC

| product | reaction energy (kcal/mol) | barrier (kcal/mol) |
|---|---|---|
| C#CC(CCC)[SiH2]O | -46.5 ± 0.6 | 47.7 ± 0.6 |
| C=C([SiH2-])C(=[OH+])CCC | 16.5 ± 0.6 | 55.5 ± 0.6 |
| C=C=C(O)[SiH3].C=CC | 18.6 ± 0.6 | 56.6 ± 0.6 |
| CC1CC(O)=C([SiH3])C1 | -43.4 ± 0.6 | 70.2 ± 0.6 |
| C=C1OC1([SiH3])CCC | -0.3 ± 0.6 | 75.8 ± 0.6 |

# N#CC1CCC1=C=C=O

| product | reaction energy (kcal/mol) | barrier (kcal/mol) |
|---|---|---|
| O=C1C#CCCC=C=N1 | 15.9 ± 0.7 | 37.5 ± 0.6 |
| O=C=C=C1CCC12C=N2 | 38.1 ± 0.6 | 74.9 ± 2.1 |
| N#CC1CC=C1C#CO | 17.6 ± 0.6 | 79.8 ± 0.6 |

# CSC1=NC(O)NC1

| product | reaction energy (kcal/mol) | barrier (kcal/mol) |
|---|---|---|
| CS/C(CN)=N/C=O | 3.8 ± 0.6 | 39.2 ± 0.6 |
| CSC(=N)CNC=O | -6.0 ± 0.6 | 49.3 ± 0.6 |
| CSC1=NC=NC1.O | 6.1 ± 0.6 | 49.3 ± 0.6 |
| CSc1c[nH]cn1.O | -2.9 ± 0.6 | 52.9 ± 0.6 |
| CSC(C=N)/N=C/O | 12.2 ± 0.6 | 61.2 ± 0.6 |
| CSC(=N)C/N=C/O | 4.7 ± 0.6 | 67.5 ± 0.6 |

# C[C@]1(ON)[C@@H]2CN21

| product | reaction energy (kcal/mol) | barrier (kcal/mol) |
|---|---|---|
| C=N/C=C(\C)ON | -29.2 ± 0.5 | 29.6 ± 0.5 |
| C=C/N=C(/C)ON | -37.0 ± 0.5 | 38.0 ± 0.5 |
| C=C(ON)C1CN1 | -14.5 ± 0.5 | 47.0 ± 0.5 |
| CC1(ON)[C-]2C[NH+]21 | 35.3 ± 0.5 | 52.8 ± 0.5 |

# N/C(=C\Cl)CS.O=C1CCCN1

| product | reaction energy (kcal/mol) | barrier (kcal/mol) |
|---|---|---|
| NC(CS)(CCl)OC1=NCCC1 | -2.1 ± 0.8 | 30.6 ± 0.8 |
| N=C(CS)[C@H](Cl)[C@]1(O)CCCN1 | 1.2 ± 0.8 | 36.9 ± 0.8 |

# CCC(=O)C1CCP1O

| product | reaction energy (kcal/mol) | barrier (kcal/mol) |
|---|---|---|
| CCC1=CCCP(O)O1 | -18.1 ± 0.6 | 41.8 ± 0.6 |
| CC/C(O)=C/C/C=P/O | 19.2 ± 0.6 | 52.2 ± 0.6 |
| CCC(=O)C(CC)P=O | 3.0 ± 0.6 | 62.1 ± 0.6 |
| CCC(=O)CCCP=O | 4.3 ± 0.6 | 64.0 ± 0.6 |
| CC/C(O)=C1/CCP1O | 13.3 ± 0.6 | 75.1 ± 0.7 |

# CC[C@H](C)[Si@H](N)F

| product | reaction energy (kcal/mol) | barrier (kcal/mol) |
|---|---|---|
| CC[C-](C)[SiH]([NH3+])F | 59.5 ± 0.5 | 74.3 ± 0.5 |
| CCC(C)[SiH]=N.F | 88.9 ± 0.5 | 82.7 ± 0.5 |
| CCCC.N=[SiH]F | 53.0 ± 0.5 | 82.8 ± 0.5 |
| C.C=C(C)[SiH](N)F | 18.5 ± 0.5 | 93.2 ± 2.1 |